[4+2] cycloaddition, calculated (gas phase, electronic energies; relative to separate molecules; ±0.04 eV)

barrier in eV
C=C(P)C(F)=S.CNN1SC=C1CN>>CNN1S[C@H]2CC(P)=C(F)S[C@]21CN  0.05
C=C/C(S)=C/S.N/C=C(/N)CCl>>N[C@H]1[C@H](S)C(S)=CC[C@@]1(N)CCl  0.87
C=C=NC(=C)F.Fc1nsos[nH]c1=S>>C=C1N=C(F)CSC12NSOSN=C2F  1.01
C1=CCSC=C1.N/C(=C/F)CS>>N[C@]1(CS)[C@@H]2C=C[C@@H](SC2)[C@H]1F  1.35
C=C1C=NC1.C=c1ooc(=S)c1=C>>C=C1OOC(=S)C12CC1=CN(C1)C2  1.38
C=NC(=O)O.NNSC(F)=S>>NNSC1(F)CN=C(O)OS1  1.55